Computed activation energies (gas phase, electronic energies; relative to separate molecules; closed-shell steps only; from a machine-learned potential)

reactant: C=C=[C:3]=[CH:4]ON.NO[C:1]#C[OH:2]
product: C=C=[C:3]([C:1](=C=[O:2])ON)[CH2:4]ON
bonds: broken O2-H5; formed C1-C3, H5-C4
barrier: 15.9 ± 0.8 kcal/mol

reactant: CC[C@:1](Cl)(N=S)[C@@H:2](N)NC
product: C/[NH+]=[CH:2]/N.CC/[C:1](Cl)=N/[S-]
bonds: broken C1-C2
barrier: 10.2 ± 2.1 kcal/mol

reactant: CC[C@:1](Cl)(N=S)[C@@H:2](N)NC
product: C/[NH+]=[CH:2]/N.CC/[C:1](Cl)=N\[S-]
bonds: broken C1-C2
barrier: 14.2 ± 2.1 kcal/mol

reactant: CC[C@](Cl)(N=S)[C@@H:1]([NH2:2])[NH:3]C
product: CCC(Cl)(N=S)[CH:1]=[NH:2].C[NH2:3]
bonds: broken C1-N3, N2-H4; formed N3-H4
barrier: 56.2 ± 2.1 kcal/mol

reactant: C[C@@H]1[C@@H]2[C@H]1[C@:2](C#N)([Cl:3])[NH:1]2
product: C[C@@H]1[C@@H]2[C@H]1[C:2](C#N)=[N:1]2.[ClH:3]
bonds: broken N1-H4, C2-Cl3; formed Cl3-H4
barrier: 32.3 ± 0.6 kcal/mol

reactant: C[C@@H]1[C@H:1]2[NH:2][C@:3](Cl)(C#N)[C@@H:4]12
product: CC([CH:1]=[NH:2])/[CH:4]=[C:3](/Cl)C#N
bonds: broken C1-C4, N2-C3
barrier: 50.1 ± 0.6 kcal/mol

reactant: N#C[C@@]1(Cl)N[C@H:3]2[C@@H]1[C@@H:2]2[CH3:1]
product: N#C[C@@]1(Cl)N[CH2:3][C@@H]1[CH:2]=[CH2:1]
bonds: broken C1-H4, C2-C3; formed C3-H4
barrier: 74.9 ± 0.6 kcal/mol

reactant: CC[CH:1]([SH:2])[O:3]C1CC1
product: C1CC1[OH:3].CC[CH:1]=[S:2]
bonds: broken C1-O3, S2-H4; formed O3-H4
barrier: 39.3 ± 0.6 kcal/mol

reactant: CCC(S)O[CH:1]1[CH2:2][CH2:3]1
product: CCC(S)O[CH2:1][CH:2]=[CH2:3]
bonds: broken C1-C3, C2-H4; formed C1-H4
barrier: 69.8 ± 2.1 kcal/mol

reactant: C[C:1]1=C[O+:2]([CH2:3][CH3:4])[BH2-]C1O
product: C[C@H:1]1C=[O+:2][BH2-][C@H]1O.[CH2:3]=[CH2:4]
bonds: broken O2-C3, C4-H5; formed C1-H5
barrier: 43.4 ± 0.6 kcal/mol

reactant: CC[O+]1[BH2-][CH:1]([OH:2])[C:3](C)=C1
product: CC[O+]([BH2-][CH:1]=[O:2])/C=[CH:3]/C
bonds: broken C1-C3, O2-H4; formed C3-H4
barrier: 90.2 ± 0.6 kcal/mol

reactant: CC1=C(C)[C:1]12S[NH:2]2
product: CC1=C(C)[C-:1]1[S+]=[NH:2]
bonds: broken C1-N2
barrier: 33.1 ± 0.5 kcal/mol

reactant: C[C@@H]1C[C@@:1]([CH3:2])([OH:3])[C@@H](F)O1
product: C[C@@H]1C[C:1](=[CH2:2])[C@@H](F)O1.[OH2:3]
bonds: broken C1-O3, C2-H4; formed O3-H4
barrier: 72.8 ± 0.6 kcal/mol

reactant: C[C@@]1(O)C[C@@H:2]([CH3:1])[O:3][C@@H]1F
product: C[C@@](O)(C[CH:2]=[CH2:1])[C@@H](F)[OH:3]
bonds: broken C1-H4, C2-O3; formed O3-H4
barrier: 73.4 ± 0.6 kcal/mol

reactant: C[C@]1(O)[C@@H](F)[O:3][C@H:1](C)[CH2:2]1
product: C[C@](O)([C@@H](F)[OH:3])/[CH:2]=[CH:1]/C
bonds: broken C1-O3, C2-H4; formed O3-H4
barrier: 81.3 ± 0.6 kcal/mol

reactant: C[C@@H]1O[C@@H](F)[C@@:2](C)([OH:3])[CH2:1]1
product: CC(OC(F)[C:2](C)=[O:3])[CH3:1]
bonds: broken C1-C2, O3-H4; formed C1-H4
barrier: 88.0 ± 0.7 kcal/mol

reactant: C[C@H]1C[C@:1]([CH3:2])([OH:3])[C@H](F)O1
product: C[C@H]1C[C:1](=[O:3])[C@H](F)O1.[CH4:2]
bonds: broken C1-C2, O3-H4; formed C2-H4
barrier: 93.7 ± 0.7 kcal/mol

reactant: C[C@H]1O[C@H](F)[C@:2](C)([OH:3])[CH2:1]1
product: C[C@H]1O[C@H](F)[C@H:2](C)[C@@H:1]1[OH:3]
bonds: broken C1-H4, C2-O3; formed C1-O3, C2-H4
barrier: 108.5 ± 0.6 kcal/mol

reactant: CO/[N+](C[NH:3]C)=C1/[BH2-:1][O:2]1
product: CON1C[NH+:3](C)[BH2-:1]C1=[O:2]
bonds: broken B1-O2; formed B1-N3
barrier: 6.6 ± 0.6 kcal/mol